Calculated reaction path (electronic energies, gas phase; from a machine-learned potential, ±0.8 kcal/mol)

COC(/C(C)=N/N)=C(\C)NO → COC(/C(C)=N/O)=C(\C)NN ([1,5] hydrogen shift)

Reactant (Å):
C -1.5 0.8 -1.9
O -0.8 -0.4 -1.5
C -0.0 -0.3 -0.4
C -0.7 -0.6 0.9
C -2.2 -1.0 0.9
N 0.0 -0.7 1.9
N -0.7 -1.0 3.1
C 1.3 0.1 -0.6
C 1.8 0.4 -1.9
N 2.2 0.1 0.5
O 3.0 1.2 0.4
H -2.1 0.6 -2.8
H -0.8 1.6 -2.1
H -2.1 1.1 -1.1
H -2.3 -1.9 1.5
H -2.7 -0.1 1.3
H -2.5 -1.1 -0.1
H -1.6 -0.6 3.2
H -0.1 -0.7 3.9
H 2.8 -0.1 -2.1
H 1.1 0.1 -2.7
H 2.0 1.5 -2.0
H 1.7 0.0 1.4
H 3.9 0.9 0.4

Transition state (Å), 11.1 kcal/mol above it:
C -1.6 0.6 -2.0
O -0.8 -0.5 -1.6
C -0.1 -0.4 -0.5
C -0.6 -0.7 0.8
C -2.1 -1.1 0.9
N 0.1 -0.7 1.8
N -0.5 -0.7 3.1
C 1.2 0.1 -0.6
C 1.7 0.7 -1.9
N 2.0 0.1 0.5
O 3.1 1.0 0.4
H -2.2 0.4 -2.9
H -1.0 1.5 -2.1
H -2.3 0.8 -1.2
H -2.2 -1.9 1.6
H -2.7 -0.2 1.2
H -2.5 -1.4 -0.1
H -0.9 0.2 3.3
H 0.2 -0.9 3.8
H 2.8 0.4 -2.1
H 1.1 0.4 -2.7
H 1.7 1.8 -1.9
H 1.3 -0.1 1.5
H 3.8 0.6 0.9

Product (Å), at -3.0 kcal/mol:
C -1.6 0.6 -1.9
O -0.8 -0.5 -1.6
C -0.1 -0.3 -0.4
C -0.6 -0.7 0.7
C -2.0 -1.3 0.8
N 0.1 -0.7 1.9
N -0.6 -0.6 3.1
C 1.3 0.3 -0.6
C 1.7 0.8 -2.0
N 2.1 0.3 0.4
O 3.3 1.0 0.0
H -2.2 0.4 -2.8
H -1.0 1.5 -2.0
H -2.3 0.8 -1.1
H -2.0 -2.1 1.5
H -2.7 -0.5 1.2
H -2.3 -1.5 -0.2
H -0.6 0.4 3.4
H -0.2 -1.1 3.8
H 2.7 0.4 -2.2
H 1.0 0.4 -2.7
H 1.7 1.8 -2.0
H 1.0 -0.3 1.9
H 3.8 0.9 0.8

Bond lengths, start to saddle to product (Å; atoms in order): N10-H23 1.02, 1.24, 1.91; N6-H23 1.92, 1.30, 1.01